Loss of hydrogen bromide: 12 computed examples (electronic energies, gas phase; products apart; closed-shell steps only)

(barrier, reaction energy; eV)
CC1(S)NSNN/C1=C(\O)Br → Br.CC1(S)NSNNC1=C=O: 1.95 ± 0.04, 0.49 ± 0.03
N[C@]1(Br)N[C@]2(O)C[C@H]12 → Br.N=C1N[C@]2(O)C[C@H]12: 2.53 ± 0.02, 0.55 ± 0.02
C/N=C1/COP(C)CC1Br → Br.C=NC1=CCP(C)OC1: 2.03 ± 0.03, 0.73 ± 0.03
C=CCP(C)Br → Br.C=C/C=P/C: 2.54 ± 0.02, 1.64 ± 0.02
CN1OCNCC1Br → Br.CN1C=CNCO1: 1.12 ± 0.03, 0.85 ± 0.02
OC(Cl)Br → Br.O=CCl: 1.39 ± 0.01, 0.16 ± 0.02
BrC1=COCNCC1 → Br.C1=CCNCOC=1: 3.59 ± 0.02, 2.09 ± 0.03
CO[C@@H]([C@@H](O)CO)[C@H](S)Br → Br.CO[C@H](C=S)[C@@H](O)CO: 1.57 ± 0.03, 0.75 ± 0.03
NN[SiH2]C#CC(=O)Br → Br.NN[SiH]=C=C=C=O: 2.35 ± 0.03, 2.36 ± 0.03
CCC(C)=C=C(O)Br → Br.CCC(C)=C=C=O: 1.38 ± 0.03, 0.28 ± 0.03
C=CC(F)(Br)N=C=CC → Br.C=C/C(F)=N/C#CC: 1.70 ± 0.03, 0.63 ± 0.03
ClC1=CCOC1Br → Br.Clc1ccoc1: 1.25 ± 0.02, 0.19 ± 0.02